Lowest calculated barriers found (gas phase, no zero-point energy; relative to the pair in contact; products in contact; ±1.8 kJ/mol)

reaction, reaction energy, barrier (kJ/mol)
C=C=CCOC.C[O-]>>C=[C-]/C=C/OC.CO,16,38
C=C=C[SiH3].[C-]#N>>C#N.[CH-]=C=C[SiH3],43,53
C=C=C[SiH3].[C-]#N>>[CH2-]/C(C#N)=C\[SiH3],-101,58
C=C=CC.CC#[O+]>>C/C=C/CCC#[O+],-143,96
C#CC=C=C.[Cl-]>>[CH-]=C=CC(=C)Cl,45,72